Isomers by computed energy, kcal/mol (electronic energies, gas phase; best shapes found; ±0.3 kcal/mol)

CSCN < CCSN < C[NH2+]C[S-]
0.0, 2.8, 26.4